Isomers, calculated energies in kcal/mol (electronic energies, gas phase; best shapes found; ±0.6 kcal/mol)

| isomer | energy |
|---|---|
| CC(=S)[C@@H](C)[C@H](C)Br | 0.0 |
| C[C@@H]([C@H](C)Br)[C@H]1CS1 | 2.1 |
| C=C(S)[C@@H](C)[C@H](C)Br | 4.9 |

| isomer | energy |
|---|---|
| C=C/C(F)=C(\C=O)CC | 0.0 |
| CCC1=C(F)C(C)C1=O | 1.2 |
| C/C=C(/F)C(=C=O)CC | 4.0 |